Calculated reactions (gas phase, no zero-point energy; closed-shell steps only)

[SiH3]Cc1ccco1

| product | barrier (eV) |
|---|---|
| C1=CC2(C[SiH2]2)OC1 | 2.63 ± 0.02 |
| C=C=C/C=C\O[SiH3] | 2.66 ± 0.02 |
| [SiH2-]CC1=[O+]C=CC1 | 2.78 ± 0.02 |
| O/C=C\C=C=C[SiH3] | 3.64 ± 0.02 |
| [SiH3]/C=C1/C=CCO1 | 3.81 ± 0.02 |
| [SiH3]/C=C1\C=CCO1 | 3.83 ± 0.02 |
| O=CCC=C=C[SiH3] | 4.55 ± 0.02 |

* * *

C[SiH2][N+](=O)[O-]

| product | barrier (eV) |
|---|---|
| C[SiH2]ON=O | 0.51 ± 0.02 |
| C=[SiH2].O=NO | 2.21 ± 0.02 |
| C/[SiH]=[N+](\[O-])O | 2.33 ± 0.02 |

* * *

CS(=O)(=O)[SiH2]CC1CCC1

| product | barrier (eV) |
|---|---|
| CS(=O)(O)=[SiH]CC1CCC1 | 2.12 ± 0.03 |
| C=S(=O)(O)[SiH2]CC1CCC1 | 2.51 ± 0.03 |
| C=C.C=CC[SiH2]S(C)(=O)=O | 2.99 ± 0.09 |
| CS1(=O)(O)[SiH2]CC12CCC2 | 3.25 ± 0.03 |
| CCC/C=C/[SiH2]S(C)(=O)=O | 3.81 ± 0.03 |
| C1=CCC1.C[SiH2]S(C)(=O)=O | 4.58 ± 0.03 |